Easiest computed reactions found for Clc1ccc(C2C=CCC2)cc1, by partner (gas phase, electronic energies; relative to separate molecules; closed-shell steps only; ±0.9 kcal/mol)

| partner | products | barrier (kcal/mol) | reaction energy (kcal/mol) |
|---|---|---|---|
| ozone | ClC1=C[C@H]2OOO[C@@]2([C@H]2C=CCC2)C=C1 | 10 | -24 |
| ammonia | N[C@H]1CC[C@H](c2ccc(Cl)cc2)C1 | 58 | -14 |
| formonitrile oxide | Clc1ccc([C@H]2CC[C@@H]3ON=C[C@@H]32)cc1 | 12 | -48 |
| hydrogen chloride | Clc1ccc([C@H]2CC[C@@H](Cl)C2)cc1 | 34 | -18 |
| phosphine | P[C@H]1CCC[C@H]1c1ccc(Cl)cc1 | 46 | -22 |
| hydrogen bromide | Clc1ccc([C@H]2CCC[C@@H]2Br)cc1 | 31 | -19 |